Calculated relative energies of isomers, kcal/mol (gas phase, no zero-point energy; best shapes found; ±0.6 kcal/mol)

| isomer | energy |
|---|---|
| CCC1=C(Cl)CN=C1 | 0.0 |
| CCC#CC/N=C\Cl | 36.2 |
| ClC1CCC#CCN1 | 47.8 |
| CCC1=CC1/N=C\Cl | 48.5 |
| CCC#CCN[C]Cl | 64.0 |

| isomer | energy |
|---|---|
| N=C=CCC(=O)Br | 0.0 |
| NC#CCC(=O)Br | 11.9 |
| C=C([C]N)C(=O)Br | 23.6 |
| N=C=C=C(O)CBr | 23.9 |
| N=C=C1CC1(O)Br | 37.3 |

| isomer | energy |
|---|---|
| C[C@H]1[C@H](CCl)OCC[C@@H]1C | 0.0 |
| C=CCC[C@@H](C)[C@@H](O)CCl | 15.3 |
| C=CO[C@@H](CCl)[C@H](C)CC | 20.1 |

| isomer | energy |
|---|---|
| C=C(C)N(C)C(C)=S | 0.0 |
| C=C(C)S/C(C)=N/C | 8.0 |
| C=C1CC(C)(NC)S1 | 8.7 |

| isomer | energy |
|---|---|
| C=NC(C)COBO | 0.0 |
| CC1COBCN1O | 57.0 |
| C=C(C)N(O)CBO | 63.4 |
| CC1C=[O+][BH2-]CN1O | 98.0 |

| isomer | energy |
|---|---|
| O=C1O/C(=C\CCl)CC[SiH2]1 | 0.0 |
| O[C@@]12O[C@]1(/C=C/Cl)CC[SiH2]2 | 22.6 |
| O=C=[SiH]CC/C(O)=C/CCl | 30.1 |
| OC1=[SiH]CC/C(=C/CCl)O1 | 38.0 |

| isomer | energy |
|---|---|
| CC1(C)COP(=O)(O)O1 | 0.0 |
| CC1COP(=O)(O)OC1 | 2.9 |
| C=C(C)COP(=O)(O)O | 10.3 |
| CC1=CP(O)(O)(O)OC1 | 32.2 |
| C=C1COP(O)(O)(O)C1 | 35.5 |
| C=C1CO[PH](O)(O)OC1 | 56.8 |

| isomer | energy |
|---|---|
| C=CN1C[Si@@H](C)O[C@@H]1F | 0.0 |
| F[C@@H]1OC[C@H]2C[SiH2]CN21 | 31.7 |
| C[C@@H]1[C@@H]2O[C@@H](F)N1C[SiH2]2 | 42.7 |
| C=CN1C[SiH2]COC1F | 50.7 |
| C/C=[N+]1\[CH-][SiH2]COC1F | 72.4 |
| C/C=[N+]1\C[SiH-]COC1F | 87.5 |

| isomer | energy |
|---|---|
| O=P(O)(O)OCCCl | 0.0 |
| O=P([O-])([OH2+])OCCCl | 32.3 |
| OP1(O)(O)OCC1Cl | 33.2 |

| isomer | energy |
|---|---|
| C=C(SC)C(O)=S | 0.0 |
| C[C@@]12SC[C@]1(O)S2 | 8.7 |
| C=C1SCC1(O)S | 10.4 |